Lowest calculated barriers found (electronic energies, gas phase; products apart; closed-shell steps only)

Reactant: C#C[C@@H](O)/C=C/[C@H]1CO1
Product: C#CC(O)C/C=C\C=O
Barrier: 64.9 ± 2.0 kcal/mol
Reaction energy: -23.7 ± 0.4 kcal/mol

Reactant: C#C[C@@H](O)/C=C/[C@H]1CO1
Product: C#C/C(O)=C\C=C\CO
Barrier: 72.6 ± 0.4 kcal/mol
Reaction energy: -22.2 ± 0.4 kcal/mol

Reactant: C#C[C@@H](O)/C=C/[C@H]1CO1
Product: C#CC(O)C=C=CCO
Barrier: 74.0 ± 0.4 kcal/mol
Reaction energy: 1.6 ± 0.4 kcal/mol

Reactant: C#C[C@@H](O)/C=C/[C@H]1CO1
Product: C#C.O=C/C=C/C1CO1
Barrier: 74.4 ± 0.4 kcal/mol
Reaction energy: 11.2 ± 0.4 kcal/mol

Reactant: C#C[C@@H](O)/C=C/[C@H]1CO1
Product: C=C1O[C@H]1/C=C/[C@H]1CO1
Barrier: 78.4 ± 0.4 kcal/mol
Reaction energy: 1.1 ± 0.4 kcal/mol

Reactant: COC/C=C/C(O)C=O
Product: C=CCC(O)C=O.C=O
Barrier: 52.3 ± 0.4 kcal/mol
Reaction energy: 8.7 ± 0.4 kcal/mol

Reactant: COC/C=C/C(O)C=O
Product: COC/C=C/[C@@H]1O[C@H]1O
Barrier: 56.8 ± 0.4 kcal/mol
Reaction energy: 15.2 ± 0.4 kcal/mol

Reactant: COC/C=C/C(O)C=O
Product: COC/C=C/C=O.[C-]#[O+].[H][H]
Barrier: 65.8 ± 0.4 kcal/mol
Reaction energy: 23.1 ± 0.4 kcal/mol

Reactant: COC/C=C/C(O)C=O
Product: COC/C=C/C(O)=C\O
Barrier: 69.7 ± 0.4 kcal/mol
Reaction energy: 5.7 ± 0.4 kcal/mol

Reactant: COC/C=C/C(O)C=O
Product: COCC[C@@H]1O[C@@H]1C=O
Barrier: 75.8 ± 0.4 kcal/mol
Reaction energy: 10.6 ± 0.4 kcal/mol

Reactant: COC/C=C/C(O)C=O
Product: COCC=C=CC=O.O
Barrier: 76.9 ± 0.4 kcal/mol
Reaction energy: 20.9 ± 0.4 kcal/mol

Reactant: C#CC(O)/C=C/[N+](=O)[O-]
Product: [O-][N+]1=C[C@@H]2C(=CO1)[C@H]2O
Barrier: 53.3 ± 0.6 kcal/mol
Reaction energy: 17.9 ± 0.6 kcal/mol

Reactant: C#CC(O)/C=C/[N+](=O)[O-]
Product: [O-][N+]1=C[C@@H]2C(=CO1)[C@@H]2O
Barrier: 54.1 ± 0.6 kcal/mol
Reaction energy: 17.8 ± 0.6 kcal/mol

Reactant: C#CC(O)/C=C/[N+](=O)[O-]
Product: C#CC(O)/C=C/ON=O
Barrier: 60.2 ± 0.6 kcal/mol
Reaction energy: -0.5 ± 0.6 kcal/mol

Reactant: C#CC(O)/C=C/[N+](=O)[O-]
Product: C#CC(O)C#C.O=NO
Barrier: 62.9 ± 0.6 kcal/mol
Reaction energy: 32.9 ± 0.6 kcal/mol

Reactant: C#CC(O)/C=C/[N+](=O)[O-]
Product: C#CC(O)C=C=[N+]([O-])O
Barrier: 64.0 ± 0.6 kcal/mol
Reaction energy: 39.5 ± 0.6 kcal/mol